Loss of hydrogen fluoride: 10 computed examples (gas phase, electronic energies; closed-shell steps only; ±2 kJ/mol)

(barrier; kJ/mol)
C#CCC(F)(S)PO>>C#CCC(=[SH+])P[O-].F  136
C=C1CCC1(N)F>>C=C1CCC1=N.F  184
C[C@@H](O)[C@@](C)(O)F>>C[C@H]1O[C@]1(C)O.F  213
CC(=C/O)/N=N/CF>>C=N/N=C(\C)C=O.F  222
C[C@@]1(F)N[C@@H]1C=N>>CC1=NC1C=N.F  254
C#CCC(C)(F)C(=C)O>>C#C/C=C(\C)C(=C)O.F  261
N/C=C1/CC(F)(Br)C(=O)O1>>F.N/C=C1/C=C(Br)C(=O)O1  266
C=C(C=N)[C@@H](C[C@@H](C)F)NC>>C=CCC(NC)C(=C)C=N.F  272
CC(F)(F)CON>>C/C(F)=C\ON.F  290
OB(O)OCC(F)F>>F.OB1OCC(F)O1  293